[R]C(Br)CO (loss of hydrogen bromide): calculated barriers for 15 substituents R (gas phase, electronic energies; products apart; closed-shell steps only; lowest routes found; machine-learned potential, ±0.5 kcal/mol)

R = ethynyl: C#CC(Br)CO → Br.C#CCC=O

R,barrier relative to R = H / kcal/mol,reaction energy / kcal/mol
trimethylsilyl,-7.8,+7.7
ethyl,-3.1,+11.6
oxiranyl,-2.9,+11.4
carbamoyl,-2.9,+10.6
4-pyridyl,-2.8,+10.7
hydroxymethyl,-2.5,+9.7
propargyl,-1.3,+10.8
acetoxy,-1.0,+11.7
ethynyl,-0.6,+9.3
isopropyl,-0.4,+10.9
fluoromethyl,-0.4,+10.9
H,0.0,+8.6
methyl,+0.4,+11.2
tert-butyl,+0.4,+10.7
methoxycarbonyl,+1.8,+10.2
(R = H: 56.2 kcal/mol)